Loss of hydrogen sulfide: 12 computed examples (gas phase, electronic energies; products apart; closed-shell steps only; ±0.03 eV)

(reaction energy; eV)
C[C@@H]1C[C@H](S)[C@@H](F)O1 → C[C@@H]1C=C[C@@H](F)O1.S: +0.91
C=N/C=N/CC(O)CS → C=N/C=N/CC(=C)O.S: +0.77
CNC(C)(F)C(C)(C)S → C=C(C)C(C)(F)NC.S: +0.97
CC1=C(P)CC(S)O1 → Cc1occc1P.S: +0.29
C/C(Br)=C(\C(S)=N\N)C(C)Br → C=C(Br)C(=C=NN)C(C)Br.S: +1.77
CC/C=C\C(O)(S)NC → CC/C=C\C(O)=N\C.S: +0.18
CCC(C)SCCS → C=CSC(C)CC.S: +0.88
CCOCN(C)BC(C)(C)S → C=C(C)BN(C)COCC.S: +0.87
CNC(S)=C=C(C#N)CO → CN=C=C=C(C#N)CO.S: +1.03
C=C(O)C(CS)NC → C=C(O)C(=C)NC.S: +0.57
C/C=C(/CCC)C(C)S → C=C/C(=C/C)CCC.S: +0.75
O/C(F)=C(\O)S → O=C=C(O)F.S: +1.44